Loss of methane, calculated barrier and reaction energy (gas phase, electronic energies; reactants and products apart; closed-shell steps only)

barrier, reaction energy in eV
BC.CN(C)[SiH2]Cl → BCl.C.C[N+](C)=[SiH-]: 2.60 ± 0.02, 1.66 ± 0.02
CC[SiH2]C(=C=N)PC → C.CC[SiH2]C(=P)C#N: 2.92 ± 0.02, 0.23 ± 0.03
CC/C(O)=C(\S)C(C)C → C.C=C(O)C(=S)C(C)C: 3.00 ± 0.03, 0.47 ± 0.03
CC/C(=C/[SiH2]C)COC → C.CCC1=C[SiH](C)OC1: 3.01 ± 0.03, -1.85 ± 0.03
CC(S)(CN)CS → C.NCC(=S)CS: 3.28 ± 0.02, 0.79 ± 0.02
CCO[C@@](C)(O)[C@@](C)(S)Cl → C.CCOC(=O)C(C)(S)Cl: 3.63 ± 0.03, 0.00 ± 0.03
CCC(C)(CO)NS → C.CC/C(CO)=N\S: 4.16 ± 0.02, 0.42 ± 0.02
C=C(C(C)=O)C(C)(N)OCF → C.C=C(C(=N)OCF)C(C)=O: 4.36 ± 0.03, 0.44 ± 0.03
CNC(CN=O)OC → C.CNC(=O)CN=O: 4.39 ± 0.03, -0.80 ± 0.02
C[C@@]1(CO)CCC[C@H](O)C1 → C.OC[C@@]12CCC[C@]1(O)C2: 4.53 ± 0.09, 1.33 ± 0.02
CCN(CC)C(C)=N → C.CCN(C#N)CC: 4.60 ± 0.02, 0.62 ± 0.02
CCC(C)(C)OCC(C)O → C.CCC(C)(C)O/C=C\O: 5.06 ± 0.02, 0.82 ± 0.02